Computed activation energies (gas phase, electronic energies; relative to separate molecules; closed-shell steps only; from a machine-learned potential)

reaction, barrier (kcal/mol)
O=C1C2=C=C=NC1O2 >> N#CC#CC(=O)C=O  3.5 ± 0.7
C[C@H](N)[C@]1(F)O[C@](C)(O)CS1 >> CC(=O)CS[C@](O)(F)[C@H](C)N  47.4 ± 0.8
C[C@H](N)[C@]1(F)O[C@](C)(O)CS1 >> CC1=CS[C@](F)([C@H](C)N)O1.O  72.2 ± 0.8
C[C@H](N)[C@]1(F)O[C@](C)(O)CS1 >> C/C(N)=C(/F)OC(C)(O)CS  77.5 ± 0.8
C[C@H](N)[C@]1(F)O[C@](C)(O)CS1 >> C=C[C@]1(F)O[C@](C)(O)CS1.N  79.1 ± 0.8
C[C@H](N)[C@]1(F)O[C@](C)(O)CS1 >> C[C@H](N)C(=S)O[C@](C)(O)CF  87.9 ± 0.8
C[C@H](N)[C@]1(F)O[C@](C)(O)CS1 >> C[C@H](N)[C@]1(F)O[C@](C)([OH2+])[CH-]S1  102.7 ± 0.8
C[C@H](N)[C@]1(F)O[C@](C)(O)CS1 >> C=C(O)O[C@](F)(SC)[C@H](C)N  106.0 ± 0.8
CP1C=C/C(=N/S)C(=O)C1 >> CP1C=CC(N=S)=C(O)C1  13.1 ± 0.7
CP1C=C/C(=N/S)C(=O)C1 >> CP(/C=C\C#[N+][S-])CC=O  57.0 ± 0.7
CP1C=C/C(=N/S)C(=O)C1 >> CP1C=C=C(NS)C(=O)C1  72.2 ± 0.7
CP1C=C/C(=N/S)C(=O)C1 >> O=C1CP2C=CC1(NS)C2  82.0 ± 2.1
N=CC(N)C=O.OC1=C(O)CC1 >> N=C[C@H](N)[C@@H](O)[C@]1(O)CCC1=O  18.6 ± 0.9
N=CC(N)C=O.OC1=C(O)CC1 >> N/C=C(\N)C=O.O=C1CCC1O  29.7 ± 0.8
N=CC(N)C=O.OC1=C(O)CC1 >> N=C/C(N)=C\O[C@]1(O)CC[C@H]1O  31.6 ± 0.9
N=CC(N)C=O.OC1=C(O)CC1 >> N[C@H](C=O)CN[C@]1(O)CCC1=O  35.4 ± 0.9
N=CC(N)C=O.OC1=C(O)CC1 >> N=CCN.O=COC1=C(O)CC1  69.3 ± 0.8
CC=[N+]=C=C([O-])CC >> C/C=N\C1CCC1=O  36.5 ± 0.6
CC=[N+]=C=C([O-])CC >> C/C=C(/[O-])C#[N+]CC  48.1 ± 0.6
CC=[N+]=C=C([O-])CC >> CCC(=O)C1N=C1C  60.9 ± 0.6
CC=[N+]=C=C([O-])CC >> C=C1OC(C)N=C1C  80.8 ± 0.6
CC=[N+]=C=C([O-])CC >> C=C[NH+]=C=C([O-])CC  81.9 ± 0.6
CSC(=N)NN.ClCC1=NN1 >> CSC(=N)NN/C(CCl)=N/N  61.4 ± 0.8